Easiest reactions found, calculated (electronic energies, gas phase; products apart; from a machine-learned potential, ±3 kJ/mol)

product, barrier, reaction energy (kJ/mol)

**CN[SiH2]COC1(O)CCN1C**
CN1CCC1=O.CN[SiH2]CO	144	-7
CN[SiH2]COC1=CCN1C.O	219	+111  (loss of water)
CCN(C)C(=O)OC[SiH2]NC	247	-155
CNCCC(=O)OC[SiH2]NC	366	-109